Calculated reactions, lowest barriers found (gas phase, no zero-point energy; relative to separate molecules; products apart, ions in contact; closed-shell steps only; from a machine-learned potential)

From CCCO.CN
→ CCCNC.O: ΔE -6.5 ± 0.4 kcal/mol   barrier 77.2 ± 0.4 kcal/mol
→ CCCCN.O: ΔE -13.1 ± 0.4 kcal/mol   barrier 97.6 ± 2.0 kcal/mol

* * *

From O=NC(=O)C1=C2NC21O
→ N=C=C([C]O)C(=O)N=O: ΔE -8.8 ± 2.1 kcal/mol   barrier 29.1 ± 2.1 kcal/mol

* * *

From CC(=O)CO.P
→ CC(O)(P)CO: ΔE -8.8 ± 0.4 kcal/mol   barrier 44.7 ± 0.4 kcal/mol  (addition)
→ CC(CO)OP: ΔE -14.7 ± 0.4 kcal/mol   barrier 61.8 ± 0.5 kcal/mol  (addition)
→ CC(=O)COP.[H][H]: ΔE 9.2 ± 0.4 kcal/mol   barrier 71.0 ± 0.4 kcal/mol

* * *

From COC(=S)CN
→ CO[C@@H]1S[C@@H]1N: ΔE 10.0 ± 0.4 kcal/mol   barrier 47.7 ± 0.4 kcal/mol
→ CSC(=O)CN: ΔE -14.5 ± 0.4 kcal/mol   barrier 49.3 ± 0.4 kcal/mol  ([1,3] shift of a group)
→ COC1(N)CS1: ΔE 9.8 ± 0.4 kcal/mol   barrier 76.0 ± 0.4 kcal/mol
→ CO.S=C1CN1: ΔE 45.5 ± 0.4 kcal/mol   barrier 77.9 ± 0.4 kcal/mol  (loss of methanol)
→ C=O.NCC=S: ΔE 28.3 ± 0.4 kcal/mol   barrier 78.1 ± 0.5 kcal/mol  (loss of formaldehyde)
→ CO.NC=C=S: ΔE 37.6 ± 0.4 kcal/mol   barrier 85.3 ± 0.4 kcal/mol  (loss of methanol)
→ C=O.NC[C]S: ΔE 72.8 ± 0.4 kcal/mol   barrier 89.2 ± 0.4 kcal/mol  (loss of formaldehyde)
→ C=N.CO.[C-]#[S+]: ΔE 70.2 ± 0.4 kcal/mol   barrier 89.3 ± 0.4 kcal/mol

* * *

From BrO[C@@H]1O[C@]12COSC2
→ O=C/[O+]=C1\COSC1.[Br-]: ΔE 12.6 ± 2.1 kcal/mol   barrier 28.6 ± 2.1 kcal/mol  (loss of bromide)
→ OC(OBr)C1=COSC1: ΔE -15.7 ± 0.6 kcal/mol   barrier 57.4 ± 0.7 kcal/mol
→ OC(OBr)C1=CSOC1: ΔE -13.1 ± 0.6 kcal/mol   barrier 61.5 ± 0.6 kcal/mol
→ OC[C@@]1(C=S)O[C@H]1OBr: ΔE -0.7 ± 0.6 kcal/mol   barrier 73.5 ± 0.6 kcal/mol

* * *

From C[C@@]1(/C=C/Cl)C(=S)[C@H]1O
→ CC(/C=C/Cl)=C(\[S-])C=[OH+]: ΔE -16.7 ± 0.6 kcal/mol   barrier 1.8 ± 0.6 kcal/mol  (ring opening)
→ CC(/C=C/Cl)=C(\S)C=O: ΔE -34.0 ± 0.6 kcal/mol   barrier 7.8 ± 0.6 kcal/mol
→ CC(/C=C/Cl)=C1/SC1O: ΔE -19.2 ± 0.6 kcal/mol   barrier 16.5 ± 0.6 kcal/mol  ([1,3] shift of a group)
→ CC(/C=C/Cl)=C(\O)C=S: ΔE -34.1 ± 0.6 kcal/mol   barrier 51.4 ± 0.6 kcal/mol

* * *

From C=C=C1CC1F.NNN=O
→ N/N=N/OC/C=C1/CC1F: ΔE -31.3 ± 0.7 kcal/mol   barrier 38.7 ± 0.7 kcal/mol  (addition)
→ C=C[C@@]1(O/N=N\N)C[C@H]1F: ΔE -46.8 ± 0.7 kcal/mol   barrier 41.0 ± 0.8 kcal/mol  (addition)
→ O=NNNC/C=C1/CC1F: ΔE -27.4 ± 0.7 kcal/mol   barrier 82.0 ± 0.8 kcal/mol  (addition)

* * *

From C=C(N)COC(=O)SC(C)C
→ C=C(N)COC(O)=S.C=CC: ΔE 34.2 ± 0.8 kcal/mol   barrier 57.5 ± 0.8 kcal/mol  (loss of propene)
→ C=C(CO)NC(=O)SC(C)C: ΔE -0.9 ± 0.8 kcal/mol   barrier 62.3 ± 0.8 kcal/mol
→ CC(=N)COC(=O)SC(C)C: ΔE -3.1 ± 0.8 kcal/mol   barrier 64.6 ± 0.8 kcal/mol  ([1,3] hydrogen shift)
→ C=C([NH3+])[CH-]OC(=O)SC(C)C: ΔE 60.5 ± 0.8 kcal/mol   barrier 78.1 ± 0.8 kcal/mol  ([1,3] hydrogen shift)
→ CC(C)SC1OCC(=N)CO1: ΔE 24.8 ± 0.8 kcal/mol   barrier 85.4 ± 0.8 kcal/mol
→ C=C(N)COSC(C)C.[C-]#[O+]: ΔE 34.9 ± 0.8 kcal/mol   barrier 93.0 ± 0.8 kcal/mol  (loss of carbon monoxide)

* * *

From CC(=C=O)C1C=CCC1
→ C[C@@H]1C(=O)[C@H]2C=CC[C@@H]12: ΔE -6.5 ± 0.4 kcal/mol   barrier 58.9 ± 0.4 kcal/mol
→ C[C@@]1(C=O)[C@@H]2C=CC[C@@H]21: ΔE 2.7 ± 0.4 kcal/mol   barrier 60.4 ± 2.0 kcal/mol

* * *

From C=CO.CN(C)CO
→ CN(C)COCCO: ΔE -11.6 ± 0.6 kcal/mol   barrier 64.1 ± 0.6 kcal/mol  (addition)
→ C=COCN(C)C.O: ΔE -4.1 ± 0.6 kcal/mol   barrier 70.5 ± 0.6 kcal/mol
→ CN(C)CC(O)CO: ΔE -22.2 ± 0.6 kcal/mol   barrier 86.9 ± 2.2 kcal/mol
→ C[C@@H](O)[C@@H](O)N(C)C: ΔE -27.3 ± 0.6 kcal/mol   barrier 89.6 ± 0.6 kcal/mol  (addition)

* * *

From CN1C[C@@H]2C=N[C@H]1CN2NF
→ C[C@@H]1N=C[C@H](/N=N\F)CN1C: ΔE -9.4 ± 0.8 kcal/mol   barrier 108.1 ± 0.8 kcal/mol

* * *

From CC#CCC(=S)OCSC
→ CSCOc1ccc(C)s1: ΔE -32.6 ± 0.7 kcal/mol   barrier 55.9 ± 0.7 kcal/mol
→ CC#C/C=C(/S)OCSC: ΔE 11.6 ± 0.7 kcal/mol   barrier 62.3 ± 0.7 kcal/mol  ([1,3] hydrogen shift)
→ CSCOC1C=C=C(C)S1: ΔE 38.8 ± 0.8 kcal/mol   barrier 63.5 ± 0.7 kcal/mol
→ CC#CCC=S.CSC=O: ΔE 12.8 ± 0.7 kcal/mol   barrier 65.7 ± 0.7 kcal/mol
→ C=C=C1CC1(S)OCSC: ΔE 35.7 ± 0.7 kcal/mol   barrier 66.0 ± 0.7 kcal/mol
→ CC#CC=C=S.CSCO: ΔE 29.5 ± 0.7 kcal/mol   barrier 76.6 ± 0.7 kcal/mol